Easiest reactions found, calculated (electronic energies, gas phase; relative to the pair in contact; products in contact; closed-shell steps only)

Reactant: C=CC(=O)CCCO.[BH4-]
Product: B.C/C=C(\[O-])CCCO
Barrier: 98 ± 3 kJ/mol
Reaction energy: 70 ± 3 kJ/mol

Reactant: C=CC(=O)CCCO.[BH4-]
Product: BO[C-](C=C)CCCO.[H][H]
Barrier: 305 ± 9 kJ/mol
Reaction energy: 109 ± 3 kJ/mol

Reactant: C=CC(=O)CCCO.[BH4-]
Product: O=C(CCCO)C1[BH2-]C1.[H][H]
Barrier: 311 ± 3 kJ/mol
Reaction energy: 8 ± 3 kJ/mol

Reactant: C=CC(=O)CCCO.[BH4-]
Product: C=CC(=O)CCC.[BH2-]=O.[H][H]
Barrier: 450 ± 9 kJ/mol
Reaction energy: -50 ± 3 kJ/mol

Reactant: C=C(C)/C=C\C(C)=O.[BH4-]
Product: B.CC(C)=C/C=C(\C)[O-]
Barrier: 60 ± 3 kJ/mol
Reaction energy: 27 ± 3 kJ/mol

Reactant: C=C(C)/C=C\C(C)=O.[BH4-]
Product: CC(=O)/C=C\C1(C)[BH2-]C1.[H][H]
Barrier: 296 ± 3 kJ/mol
Reaction energy: -5 ± 3 kJ/mol

Reactant: CC#C/C=C/C(C)=O.[BH4-]
Product: B.CC=C=C/C=C(\C)[O-]
Barrier: 55 ± 3 kJ/mol
Reaction energy: 26 ± 3 kJ/mol

Reactant: CC#C/C=C/C(C)=O.[BH4-]
Product: B.CC#CC/C=C(/C)[O-]
Barrier: 71 ± 3 kJ/mol
Reaction energy: 49 ± 3 kJ/mol

Reactant: CC#C/C=C/C(C)=O.[BH4-]
Product: B.C/[C-]=C/C=C/C(C)=O
Barrier: 76 ± 3 kJ/mol
Reaction energy: 71 ± 3 kJ/mol

Reactant: CC#C/C=C/C(C)=O.[BH4-]
Product: [BH3-]C(C)(O)/C=C/C#CC
Barrier: 174 ± 3 kJ/mol
Reaction energy: -71 ± 3 kJ/mol

Reactant: CC(=O)/C=C\C(F)F.[Br-]
Product: CC(=O)CC=C(F)F.[Br-]
Barrier: 206 ± 3 kJ/mol
Reaction energy: 16 ± 3 kJ/mol

Reactant: CC/C=C/C(C)=O.[Br-]
Product: C=C.C=CC(C)=O.[Br-]
Barrier: 398 ± 3 kJ/mol
Reaction energy: 60 ± 3 kJ/mol

Reactant: C=CC(=O)CC(=O)O.[Br-]
Product: C=CC(=O)C=C(O)O.[Br-]
Barrier: 140 ± 3 kJ/mol
Reaction energy: 66 ± 3 kJ/mol